Computed reactions and their energies (gas phase, no zero-point energy; products apart, ions in contact; closed-shell steps only; ±0.6 kcal/mol)

CCO[C@@:1]1([NH2:2])[C@H]2CC[N:3]1O2 → CCO[C:1](C1CC[NH:3]O1)=[NH:2] (rearrangement): broken C1–N3, N2–H4; formed N3–H4; reaction energy -20.4 kcal/mol

CC[O:1][C@@:2]1([NH2:3])[C@H]2CCN1O2 → C1CN2OC1[C:2]2=[NH:3].CC[OH:1] (loss of ethanol): broken O1–C2, N3–H4; formed O1–H4; reaction energy 24.2 kcal/mol

CCCN(S)[CH2:1][S:2][NH2:3] → CCCN(S)[CH:1]=[S:2].[NH3:3] (loss of ammonia): broken C1–H4, S2–N3; formed N3–H4; reaction energy -7.1 kcal/mol

C[C@H]1C[C@H](O)N1[CH2:1][Cl:2] → C[C@H]1C[C@H](O)[N+]1=[CH2:1].[Cl-:2] (dissociation): broken C1–Cl2; reaction energy 12.0 kcal/mol

C[C@H]1C[C@H:1]([OH:2])[N:3]1CCl → CC(C[CH:1]=[O:2])[NH:3]CCl (rearrangement): broken C1–N3, O2–H4; formed N3–H4; reaction energy -10.2 kcal/mol

C[C@@H]1N(CCl)[C@@H:2]([OH:3])[CH2:1]1 → CC1N(CCl)[CH:2]=[CH:1]1.[OH2:3] (loss of water): broken C1–H4, C2–O3; formed O3–H4; reaction energy 21.9 kcal/mol

C[C@H:1]1[CH2:2][C@H:3](O)[N:4]1CCl → C[CH:1]=[CH2:2].O/[CH:3]=[N:4]\CCl (retro-[2+2] cycloaddition): broken C1–N4, C2–C3; reaction energy 11.5 kcal/mol

C[C@@H]1N(CCl)[C@@H:2]([OH:3])[CH2:1]1 → CC(N(CCl)[CH:2]=[O:3])[CH3:1] (rearrangement): broken C1–C2, O3–H4; formed C1–H4; reaction energy -23.4 kcal/mol

CN(N)[C:1]1=[C:2]2C(C1)[PH:3]2 → CN(N)[C@:1]12C[C@@H]3[C@H:2]1[P:3]32 (rearrangement): broken P3–H4; formed C1–P3, C2–H4; reaction energy -26.4 kcal/mol

CN(N)C1=C2P[CH:1]2[CH2:2]1 → CN(N)C(C1=[PH]=[CH:1]1)=[CH2:2] (ring opening): broken C1–C2; reaction energy -21.2 kcal/mol